Ring closure (ring of 4), calculated reaction energy (gas phase, no zero-point energy; closed-shell steps only; machine-learned potential, ±0.6 kcal/mol)

(reaction energy; kcal/mol)
C=CC(=C=CC)C#N → C/C=C1\CC=C1C#N: -4
C=N/C=N/B(C)CCO → CB(CCO)N1C=NC1: 3
C=C/C(Cl)=C(/C)CF → CC1(CF)CC=C1Cl: 5
C=C(N)/C(C)=C/C(BC)OC → CB[C@@H](OC)[C@@H]1CC(N)=C1C: 7
C=C/C(S)=C\C(C)C → CC(C)C1CC=C1S: 6
C=C/C(F)=C(/F)OC → COC1(F)CC=C1F: 2
C=C/C(S)=C\S → SC1=CCC1S: 9
CC(=O)/C=C/C(N)N → CC1=CC(C(N)N)O1: 24
CC1=C=CCC=C1C → CC1=C(C)C2CC=C12: 24
C=C(ON)/C(F)=C\O → NOC1=C(F)C(O)C1: 10